Calculated relative energies of isomers, eV (gas phase, no zero-point energy; best shapes found; from a machine-learned potential)

CC/C=C/c1cnco1  0.00
c1ncc(C2CCC2)o1  0.32 ± 0.03
O=CN=C=CC1CCC1  1.59 ± 0.03
C1=NCO[C@@]12[C@@H]1CC[C@@H]12  1.69 ± 0.03

C=C1C=CCC1(C)CS  0.00
CC1=CCCC1(C)C=S  0.01 ± 0.03
C[C@@]12C=CC[C@]1(C)[C@@H]2S  0.37 ± 0.03

Cn1ccc(=O)s1  0.00
C=N/C=C\C(O)=S  0.61 ± 0.02
C[s+]1nccc1[O-]  0.90 ± 0.02
C/N=C/C1SC1=O  0.96 ± 0.02
C/N=C\C1SC1=O  1.14 ± 0.02
CC1C=C([O-])[S+]=N1  1.72 ± 0.09
CN1C=C=C(O)S1  2.09 ± 0.02

CC(C)(OC=S)ON(O)F  0.00
CC1(C)OC(S)ON(F)O1  0.01 ± 0.03
CC(C)(O)ON(F)OC=S  0.04 ± 0.03

CC(CC#N)OP(=O)(O)O  0.00
CC1CC(=O)N=P(O)(O)O1  0.73 ± 0.03
CC(CC#N)[OH+]P(=O)([O-])O  1.32 ± 0.03

C=C(C)C(=N)CNO  0.00
C=C(C)C1(N)CNO1  0.47 ± 0.02
C=C(C)C(=[NH2+])CN[O-]  1.44 ± 0.09

C=CC1=NC(=O)[SiH](N)NC1  0.00
C/C=C(\C/[NH+]=[Si-]/N)N=C=O  0.07 ± 0.03
C=CC1=CN[SiH](N)N1[C]O  0.61 ± 0.03
C=CC1=N[C@@]2(O)N(C1)[Si@H]2N  1.30 ± 0.03

OCC1C=C[CH+]C=C1  0.00
[OH+]=CC1C=CC=CC1  0.21 ± 0.01
C1=C[C@H]2C=C[C@@H]1C[OH+]2  0.65 ± 0.02
C1=C[C@@H]2C[OH+][C@@H]3[C@H]1[C@@H]32  0.95 ± 0.02

C/C=N/C(=C(C)C)[SiH](N)N  0.00
CC(=N)N(C=C(C)C)[SiH2]N  0.23 ± 0.03
CC(C)=C(/N=C(/C)N)[SiH2]N  0.69 ± 0.03
CC1(N)N=C([SiH2]N)C1(C)C  1.36 ± 0.03

CCCC(C=O)NCC(=O)O  0.00
CCCC(C=O)OC(=O)CN  0.14 ± 0.03
CCCC1=COC(O)(CN)O1  0.63 ± 0.03
CCCC(C=O)O/C(O)=C\N  1.29 ± 0.03
CCC[C@@H](C=O)O[C@]1(O)CN1  1.69 ± 0.03